Lowest calculated barriers found (gas phase, no zero-point energy; products apart; closed-shell steps only; machine-learned potential)

**C=C(CCC)C(=N)N**
1. C=C(C#N)CCC.N; Ea = 68.6 ± 0.6 kcal/mol, ΔE 8.6 ± 0.6 kcal/mol  (loss of ammonia)
2. CCCC1(C)N=C1N; Ea = 76.7 ± 2.1 kcal/mol, ΔE 22.6 ± 0.6 kcal/mol
3. C=CCCC.N#CN; Ea = 105.2 ± 0.6 kcal/mol, ΔE 21.3 ± 0.6 kcal/mol

* * *

**CC#CCC(F)C#CS**
1. CC#CCC(F)C=C=S; Ea = 45.8 ± 0.6 kcal/mol, ΔE -15.1 ± 0.6 kcal/mol
2. CC#C/C=C/C#CS.F; Ea = 58.4 ± 0.7 kcal/mol, ΔE 5.6 ± 0.6 kcal/mol  (loss of hydrogen fluoride)

* * *

**COc1ccc([C@@H]2[C@@H]3[C@H](N)[C@H]23)cc1**
1. COC1=C[C@H]2N[C@H]3[C@H]4[C@@H]([C@@H]2C=C1)[C@@H]34; Ea = 80.5 ± 1.0 kcal/mol, ΔE 18.1 ± 0.9 kcal/mol

* * *

**C=C=C[C@H](C)[Si@H](C)F**
1. C#CC.C=C[SiH](C)F; Ea = 56.4 ± 0.6 kcal/mol, ΔE 24.2 ± 0.6 kcal/mol
2. C=C/C=C\C[SiH](C)F; Ea = 56.7 ± 0.6 kcal/mol, ΔE -15.5 ± 0.6 kcal/mol
3. C=CC(C=C)[SiH](C)F; Ea = 60.1 ± 0.6 kcal/mol, ΔE -9.3 ± 0.6 kcal/mol
4. C#C/C=C\C.C[SiH2]F; Ea = 72.2 ± 0.6 kcal/mol, ΔE 29.5 ± 0.6 kcal/mol
5. C=C=C.C=C[SiH](C)F; Ea = 79.5 ± 0.6 kcal/mol, ΔE 25.6 ± 0.6 kcal/mol